Isomers by computed energy, eV (electronic energies, gas phase; best shapes found; ±0.03 eV)

isomer,energy
CCc1ccsc1C,0.00
CCC1=C(C)C(=S)C1,1.42
C/C=C1\C=CC1(C)S,1.95
CCC1=C(C)[C@H]2S[C@@H]12,2.26
CCC1=C[C@@H]2S[C@]12C,2.31

isomer,energy
NC1NC(=O)/C(=N\OCP)O1,0.00
N=CNC(=O)/C(O)=N\OCP,0.23
N=CO/C(=N/OCP)C(N)=O,0.39
N=CO/C(=N/OCP)C(=N)O,0.96
NC1NC(OCP)=C(N=O)O1,1.51

isomer,energy
CCC#C[C@@H]1B[C@@H](P)[SiH2]C1,0.00
CC[C@@H]1C2=CC[Si@@H]1[C@H](P)B2,0.13
CCC1=C=CC[SiH2]C1BP,0.58
CCC#CC(BC=P)C[SiH3],1.20
BC(P)[SiH2]CC=C=C=CC,1.37

isomer,energy
C[C@@H](Cl)[C@H]1CCCP1,0.00
CCP1C[C@@H]1[C@@H](C)Cl,0.62
CCP1C[C@@H]1[C@H](C)Cl,0.64
CC[C@@]1([C@@H](C)Cl)CP1,0.71
CC/P=C(/C)C(C)Cl,0.76
C=C(PCC)C(C)Cl,0.82